Computed reactions, easiest found (gas phase, electronic energies; relative to separate molecules; machine-learned potential, ±0.04 eV)

reactant: N#C/C=C\C(N)=O.c1cc[nH]c1
product: N#C/C=C\C(N)(O)n1cccc1
barrier: 1.70 eV
reaction energy: 0.21 eV

reactant: N#C/C=C\C(N)=O.c1cc[nH]c1
product: N#CC=C=C(N)OC1CC=CN1
barrier: 2.72 eV
reaction energy: 1.84 eV